Computed activation energies (gas phase, no zero-point energy; relative to separate molecules; from a machine-learned potential)

# C=CC(P)CBr.CCN1C=CO1

| product | barrier (kcal/mol) | kind |
|---|---|---|
| CCN1CC(C/C=C(/P)CBr)O1 | 35.8 ± 0.9 | addition |

# C#C[C@@H]1CC=C(C)[C@H]1F

| product | barrier (kcal/mol) | kind |
|---|---|---|
| C#CC1=CC(C)=CC1.F | 53.5 ± 0.6 | loss of hydrogen fluoride |
| C=C1[C@H]2[C@H](F)C(C)=C[C@@H]12 | 73.1 ± 2.1 |  |
| C=C[C@]1(C)C=C=C[C@@H]1F | 77.5 ± 0.7 | [3,3] sigmatropic shift |

# C=C(C)C(F)Br.[C-]#[N+]C=C=O

| product | barrier (kcal/mol) | kind |
|---|---|---|
| [C-]#[N+]/C=C(\O)C/C(C)=C(\F)Br | 24.2 ± 0.8 | addition |
| C[C@@H](CC#[N+]C#C[O-])[C@H](F)Br | 40.5 ± 0.8 | addition |
| CC(C)(C#[N+]C#C[O-])C(F)Br | 42.1 ± 0.8 | addition |
| [CH]N(C=C=O)CC(=C)C(F)Br | 43.6 ± 0.8 | addition |
| [C-]#[N+]C#COC[C@@H](C)[C@H](F)Br | 49.4 ± 0.8 | addition |

# C=C[C@@](Cl)(N=C=O)[C@H](C)C#N

| product | barrier (kcal/mol) | kind |
|---|---|---|
| C=C/C(Cl)=N/C(=O)N=C=CC | 49.5 ± 0.8 | [3,3] sigmatropic shift |